Addition, calculated (electronic energies, gas phase; relative to separate molecules; machine-learned potential, ±0.8 kcal/mol)

barrier in kcal/mol
C=CNCS.CC1=CC1=S>>C=C(NCS)C1(C)C=C1S  47
CP/C=C(\C)S.N=CC1(Cl)CO1>>CP[C@H](NC[C@]1(Cl)CO1)C(C)=S  33
CC(C=O)NS.CS/C(C)=C\O>>C=C(SC)[C@H](O)[C@@H](O)[C@H](C)NS  36
BrC1=CC1.[CH2-][S+](C)C>>C[S+](C)CC1C[C-]1Br  13
CCNC#CF.OC1NCSN1>>CCN[C][C@H](F)O[C@H]1NCSN1  31
C1=CCCC1.C=C(O)C(F)F>>O=C(CC1CCCC1)C(F)F  27